Lowest calculated barriers found (electronic energies, gas phase; reactants and products apart; from a machine-learned potential, ±0.03 eV)

C=C(C)C(O)S.S=C1CCN1
  CC(C)(SC1=NCC1)C(O)S   ΔE -0.45 eV, Ea = 1.39 eV
  C=C(CS[C@@H]1CCN1)[C@H](O)S   ΔE +0.08 eV, Ea = 1.67 eV
  C=C(C)C(S)OC(=S)CCN   ΔE -0.77 eV, Ea = 1.69 eV
  C=C(C)C(O)S.SC1=NCC1   ΔE +0.55 eV, Ea = 1.72 eV